Loss of hydrogen cyanide, calculated barrier and reaction energy (gas phase, no zero-point energy; products apart; closed-shell steps only; ±0.6 kcal/mol)

barrier, reaction energy in kcal/mol
CC(=C=CC=N)CCl → C#CC(C)CCl.C#N: 47.8, 14.7
N#CC(=O)NOCCl → C#N.O=C=NOCCl: 66.2, 22.0
C=NCC(=C)C(=S)C#CC → C#N.C=C(C)C(=S)C#CC: 40.9, -1.7
N=CC/C(Cl)=C\Br → C#N.C=C(Cl)CBr: 42.5, 7.3
C=NC/C(=C/OC)C(O)=C=O → C#N.C=C(COC)C(O)=C=O: 48.8, 4.9
CC(=C=CC=N)CCl → C#N.C=C=C(C)CCl: 102.8, 12.8
C=NC(C)(O)C(F)=S → C#N.C/C(O)=C(/F)S: 37.6, 9.9
N=CC/C(Cl)=C\Br → C#N.C/C(Cl)=C\Br: 95.8, 6.5